Calculated reactions (gas phase, no zero-point energy; relative to separate molecules; closed-shell steps only)

reaction, barrier (kcal/mol)
C[C@H]1C=C=CN(C)[C@H]1N>>C/C=C\C1=CN(C)C1N,52 ± 2
C=C1COCN1.OC#CCP>>CC1(C(=C=O)CP)COCN1,3 ± 1
C=C1COCN1.OC#CCP>>O=C=C(CP)CC1COCN1,25 ± 1
CCN(C)C(C)=C=C/C=C\N>>CCN(C)/C(C)=C/C=C\C=N,20 ± 1
CCN(C)C(C)=C=C/C=C\N>>C=C.C\N=C(C)/C=C\C=C/N,54 ± 1
CCN(C)C(C)=C=C/C=C\N>>CCN(C)C(C)=C=CC1CN1,77 ± 1
COC(=O)OS.FC1=CC=CC1>>COC(=O)OS[C@H]1C=C[C@H](F)C1,25 ± 1
COC(=O)OS.FC1=CC=CC1>>COC(=O)OSC1(F)CC=CC1,31 ± 1
COC(=O)OS.FC1=CC=CC1>>O=C(OS)OCC1(F)C=CCC1,52 ± 1
COC(=O)OS.FC1=CC=CC1>>O=C(OS)OC[C@H]1C=C[C@H](F)C1,60 ± 1
CC(O)C#CSC(=N)Cl>>CC(O)C=C=S.N#CCl,37 ± 1
CC(O)C#CSC(=N)Cl>>CC(O)C#CS.N#CCl,65 ± 1
CC(O)C#CSC(=N)Cl>>CC=C=C(O)SC(=N)Cl,67 ± 1
CC(O)C#CSC(=N)Cl>>CC(O)=C=C=S.N=CCl,71 ± 1
CC(O)C#CSC(=N)Cl>>C=CC#CSC(=N)Cl.O,74 ± 1
CC(O)C#CSC(=N)Cl>>C#CSC(=N)Cl.CC=O,76 ± 1
CC(O)C#CSC(=N)Cl>>C.N=C(Cl)SC#CC=O,96 ± 1
C/C=C(C)\C(=C/C)OCC>>C=C/C(C)=C(\CC)OCC,42 ± 1
C/C=C(C)\C(=C/C)OCC>>C=C/C(OCC)=C(/C)CC,43 ± 1
NOc1nc(=O)oo1.O=C=C1SC1F>>NC(=O)C(=S)C(F)Oc1nc(=O)oo1,40 ± 2
NOc1nc(=O)oo1.O=C=C1SC1F>>N[C@]1(C(=O)Oc2nc(=O)oo2)S[C@@H]1F,43 ± 2
CNC(C)(OCN)N(C)S>>CC(=O)N(C)S.CNCN,54 ± 1
CNC(C)(OCN)N(C)S>>C=C(OCN)N(C)S.CN,71 ± 1
CNC(C)C1=C(N)CSC1=O>>C/C=C1\C(=N)CSC1=O.CN,32 ± 1
CNC(C)C1=C(N)CSC1=O>>CN[C@H](C)C(=C=O)[C@@H](N)C=S,65 ± 1
CNC(C)C1=C(N)CSC1=O>>CNC(C)C(=C=O)/C(N)=C\S,71 ± 1
CNC(C)C1=C(N)CSC1=O>>C.C/N=C/C1=C(N)CSC1=O,98 ± 1
ClC1NCN1.O=C1ON2CC12>>O=C([C@H]1CN1O)N1CN[C@@H]1Cl,26 ± 1
CC(=S)OC(C)=C(C)C>>C=C(C)C(C)=O.CC=S,57 ± 1
CC(=S)OC(C)=C(C)C>>C=C=S.CC(=O)C(C)C,63 ± 1
CC(=S)OC(C)=C(C)C>>C=C1OC(C)SC1(C)C,69 ± 1
C[C@H]1CC[C@@H]2OC[C@@H]2O1>>C=O.CC1CCC=CO1,63 ± 2
C[C@H]1CC[C@@H]2OC[C@@H]2O1>>C[C@H]1CC[C@@H]2[OH+]C[C-]2O1,95 ± 1